Calculated start, saddle point and product (gas phase, no zero-point energy; ±0.5 kcal/mol)

C=CCC(Br)COC → C=CCC(CBr)OC

Reactant (Å):
C -0.363 0.745 1.088
C -0.792 -0.531 0.376
Br -0.848 -1.937 1.732
O -0.175 1.816 0.188
C -1.388 2.347 -0.304
C 0.108 -0.925 -0.789
C 1.566 -0.978 -0.455
C 2.272 -2.105 -0.414
H -1.104 1.005 1.851
H 0.594 0.583 1.580
H -1.824 -0.463 0.037
H -2.061 2.611 0.517
H -1.902 1.648 -0.970
H -1.138 3.242 -0.865
H -0.223 -1.888 -1.178
H -0.057 -0.176 -1.568
H 2.052 -0.032 -0.243
H 3.324 -2.103 -0.167
H 1.810 -3.062 -0.619

Transition state (Å), 53.2 kcal/mol above it:
C -0.523 0.081 1.118
C -0.739 -0.223 -0.256
Br -1.237 -2.546 1.203
O -0.369 1.374 0.150
C -1.498 2.261 0.184
C 0.314 -0.747 -1.181
C 1.716 -0.579 -0.678
C 2.397 -1.565 -0.095
H -1.368 0.230 1.769
H 0.443 -0.110 1.555
H -1.762 -0.228 -0.603
H -1.325 2.992 0.968
H -2.418 1.712 0.384
H -1.561 2.751 -0.784
H 0.076 -1.803 -1.306
H 0.180 -0.257 -2.147
H 2.166 0.399 -0.791
H 3.406 -1.409 0.262
H 1.953 -2.540 0.049

Product (Å), at -1.7 kcal/mol:
C -0.810 -0.556 1.138
C -0.685 0.032 -0.258
Br -1.533 -2.360 1.076
O -0.375 1.411 -0.137
C -1.513 2.227 0.042
C 0.423 -0.618 -1.079
C 1.773 -0.457 -0.453
C 2.529 -1.475 -0.045
H -1.494 0.016 1.755
H 0.161 -0.629 1.620
H -1.639 -0.088 -0.784
H -1.159 3.250 0.124
H -2.064 1.972 0.952
H -2.189 2.145 -0.813
H 0.194 -1.676 -1.208
H 0.411 -0.148 -2.064
H 2.125 0.559 -0.321
H 3.497 -1.309 0.406
H 2.200 -2.500 -0.155

Changing bonds at start, saddle and product (Å; atoms numbered as listed): C1–O4 1.41, 1.62, 2.38; C2–Br3 1.95, 2.79, 2.87; C1–Br3 2.80, 2.72, 1.94; C2–O4 2.43, 1.69, 1.42


C=C/C=C(\C)PC → C=C(/C=C\C)PC ([1,5] hydrogen shift)

Reactant (Å):
C 1.671 -2.293 0.000
C 0.612 -2.219 -0.813
C -0.458 -1.220 -0.746
C -0.344 0.092 -0.457
C 0.956 0.789 -0.173
P -1.908 1.034 -0.418
C -1.774 1.840 1.240
H 1.815 -1.592 0.810
H 2.399 -3.084 -0.111
H 0.489 -2.986 -1.570
H -1.449 -1.588 -0.988
H 1.795 0.263 -0.627
H 0.930 1.811 -0.551
H 1.147 0.849 0.901
H -1.453 2.151 -1.162
H -1.931 1.083 2.007
H -0.815 2.325 1.408
H -2.567 2.582 1.333

Transition state (Å), 37.1 kcal/mol above it:
C 1.882 -1.770 -0.387
C 0.558 -2.192 -0.652
C -0.558 -1.423 -0.333
C -0.423 -0.060 -0.046
C 0.838 0.496 0.288
P -1.855 0.987 -0.510
C -1.934 2.147 0.920
H 2.193 -1.647 0.643
H 2.659 -2.212 -1.000
H 0.398 -3.007 -1.348
H -1.536 -1.790 -0.613
H 1.662 -0.395 -0.452
H 0.964 1.561 0.115
H 1.334 0.162 1.191
H -1.141 1.845 -1.382
H -2.333 1.609 1.780
H -0.966 2.568 1.184
H -2.624 2.956 0.681

Product (Å), at 0.1 kcal/mol:
C 2.039 -1.453 -0.566
C 0.672 -2.052 -0.655
C -0.480 -1.490 -0.264
C -0.636 -0.156 0.345
C 0.055 0.232 1.425
P -1.961 0.843 -0.417
C -1.615 2.528 0.227
H 2.628 -1.939 0.214
H 2.576 -1.595 -1.503
H 0.609 -3.037 -1.103
H -1.400 -2.032 -0.451
H 1.998 -0.390 -0.340
H -0.072 1.210 1.868
H 0.750 -0.443 1.908
H -1.338 0.984 -1.678
H -1.966 2.602 1.255
H -0.559 2.787 0.187
H -2.183 3.239 -0.370

Bond lengths, start to saddle to product (Å; atoms in order): C5–H12 1.09, 1.42, 2.70; C1–H12 2.64, 1.39, 1.09


O[C@H]1[C@@H]2OCNN12 → C=[NH+][N-]C(O)C=O

Reactant (Å):
O -0.504 1.832 1.760
C -0.425 0.648 1.063
C -0.776 0.536 -0.361
O -1.059 -0.743 -0.824
C 0.233 -1.276 -1.161
N 1.153 -0.759 -0.177
N 0.657 0.592 0.062
H 0.209 2.393 1.437
H -0.589 -0.232 1.673
H -1.142 1.365 -0.952
H 0.184 -2.360 -1.136
H 0.520 -0.917 -2.149
H 1.036 -1.283 0.684

Transition state (Å), 21.2 kcal/mol above it:
O -0.475 1.910 1.567
C -0.397 0.653 0.998
C -1.091 0.452 -0.291
O -1.333 -0.724 -0.732
C 0.486 -1.303 -1.207
N 1.003 -0.790 -0.105
N 0.757 0.547 0.085
H 0.392 2.311 1.459
H -0.500 -0.166 1.716
H -1.269 1.346 -0.887
H 0.489 -2.378 -1.313
H 0.474 -0.674 -2.082
H 0.962 -1.386 0.717

Product (Å), at -1.7 kcal/mol:
O -0.348 2.063 1.226
C -0.413 0.711 0.889
C -1.752 0.404 0.256
O -2.138 -0.739 0.135
C 1.495 -1.387 -1.262
N 0.629 -0.809 -0.466
N 0.632 0.449 -0.091
H 0.502 2.376 0.902
H -0.298 0.079 1.782
H -2.309 1.261 -0.152
H 1.335 -2.422 -1.500
H 2.312 -0.801 -1.646
H -0.152 -1.390 -0.152

Bond lengths, start to saddle to product (Å; atoms in order): C3–N7 1.50, 1.89, 2.41; O4–C5 1.44, 1.97, 3.95